Calculated reactions, lowest barriers found (electronic energies, gas phase; reactants and products apart; closed-shell steps only)

reactant: NCC#C[NH+](N)[BH-]1CC12CS2
product: CC1([BH-]2N[NH+]2C#CCN)CS1
barrier: 39.5 ± 0.8 kcal/mol
reaction energy: -35.7 ± 0.8 kcal/mol

reactant: NCC#C[NH+](N)[BH-]1CC12CS2
product: NCC#C[NH+](N)[BH-]1C=C1CS
barrier: 52.9 ± 0.8 kcal/mol
reaction energy: 7.5 ± 0.8 kcal/mol


reactant: CO[C@H](N)[C@H]1CC(C)(C)N1
product: C=C(C)C.COC(N)C=N
barrier: 64.0 ± 2.1 kcal/mol
reaction energy: 14.7 ± 0.7 kcal/mol


reactant: C=C(C)C1OCCC1=C=O
product: C=C(C)/C=C(/C=O)CC=O
barrier: 63.3 ± 0.5 kcal/mol
reaction energy: -9.2 ± 0.5 kcal/mol

reactant: C=C(C)C1OCCC1=C=O
product: CC(C)=CC(=C=O)CC=O
barrier: 72.1 ± 2.0 kcal/mol
reaction energy: -4.5 ± 0.5 kcal/mol

reactant: C=C(C)C1OCCC1=C=O
product: C=C1CC(O)=C2CCOC12
barrier: 92.8 ± 0.5 kcal/mol
reaction energy: -5.3 ± 0.4 kcal/mol


reactant: C=C1CC[C@H](O)[C@](N)(O)O1
product: CC(=O)CCC(O)C(=N)O
barrier: 25.8 ± 0.7 kcal/mol
reaction energy: -7.1 ± 0.7 kcal/mol

reactant: C=C1CC[C@H](O)[C@](N)(O)O1
product: CC(=O)CCC(O)C(N)=O
barrier: 31.4 ± 0.7 kcal/mol
reaction energy: -20.8 ± 0.7 kcal/mol


reactant: N[C@H]1CC(=O)C[C@]12CN2
product: C=C1C[C@]2(CN2)[C@@H](N)O1
barrier: 62.3 ± 0.6 kcal/mol
reaction energy: 12.6 ± 0.6 kcal/mol

reactant: N[C@H]1CC(=O)C[C@]12CN2
product: C/N=C1/CC(=O)CC1N
barrier: 66.4 ± 0.6 kcal/mol
reaction energy: -8.9 ± 0.6 kcal/mol

reactant: N[C@H]1CC(=O)C[C@]12CN2
product: NCC1=CC(=O)CC1N
barrier: 73.9 ± 0.6 kcal/mol
reaction energy: -14.7 ± 0.6 kcal/mol

reactant: N[C@H]1CC(=O)C[C@]12CN2
product: O[C@]12C[C@H](N1)[C@@]1(CN1)C2
barrier: 74.1 ± 0.6 kcal/mol
reaction energy: 25.2 ± 0.6 kcal/mol

reactant: N[C@H]1CC(=O)C[C@]12CN2
product: CC(=O)CC1(C=N)CN1
barrier: 96.6 ± 0.6 kcal/mol
reaction energy: 8.9 ± 0.6 kcal/mol


reactant: C=C(OC)C(=O)C(C)CN
product: C=C(OC)/C(O)=C\C.C=N
barrier: 49.7 ± 0.7 kcal/mol
reaction energy: 36.2 ± 0.7 kcal/mol

reactant: C=C(OC)C(=O)C(C)CN
product: C=C1NCC(C)C1=O.CO
barrier: 50.3 ± 0.7 kcal/mol
reaction energy: 3.2 ± 0.7 kcal/mol

reactant: C=C(OC)C(=O)C(C)CN
product: CO[C@]1(C)NC[C@H](C)C1=O
barrier: 79.4 ± 0.7 kcal/mol
reaction energy: -14.1 ± 0.7 kcal/mol

reactant: C=C(OC)C(=O)C(C)CN
product: C=COC.CC1CNC1=O
barrier: 85.5 ± 0.7 kcal/mol
reaction energy: 14.7 ± 0.7 kcal/mol

reactant: C=C(OC)C(=O)C(C)CN
product: C=C(OC)C(=O)CC.C=N
barrier: 98.8 ± 0.7 kcal/mol
reaction energy: 22.7 ± 0.7 kcal/mol


reactant: O[C@]12C[C@]1(Cl)[SiH2]2
product: C=C(O)C(=[SiH2])Cl
barrier: 42.2 ± 0.4 kcal/mol
reaction energy: -11.9 ± 0.4 kcal/mol


reactant: C/C=C\CCCP
product: C=CCC.C=CP
barrier: 57.9 ± 0.5 kcal/mol
reaction energy: 25.2 ± 0.5 kcal/mol

reactant: C/C=C\CCCP
product: CCC1CCCP1
barrier: 69.8 ± 0.6 kcal/mol
reaction energy: -21.2 ± 0.5 kcal/mol

reactant: C/C=C\CCCP
product: C=CC=C.CCP
barrier: 73.7 ± 2.1 kcal/mol
reaction energy: 20.8 ± 0.5 kcal/mol

reactant: C/C=C\CCCP
product: CC1CCCCP1
barrier: 79.5 ± 0.5 kcal/mol
reaction energy: -24.3 ± 0.5 kcal/mol

reactant: C/C=C\CCCP
product: C/C=C\C.C=CP
barrier: 80.4 ± 2.1 kcal/mol
reaction energy: 23.8 ± 0.5 kcal/mol

reactant: C/C=C\CCCP
product: C/C=C\CC.C=P
barrier: 89.7 ± 2.1 kcal/mol
reaction energy: 24.1 ± 0.5 kcal/mol

reactant: C/C=C\CCCP
product: CC[C@H]1CC[C@H]1P
barrier: 94.8 ± 0.5 kcal/mol
reaction energy: 3.7 ± 0.5 kcal/mol


reactant: C=NCC1CN1.CC1=NCON1
product: C[C@]1(CNC[C@H]2CN2)N=CON1
barrier: 39.6 ± 0.8 kcal/mol
reaction energy: -24.4 ± 0.8 kcal/mol

reactant: C=NCC1CN1.CC1=NCON1
product: C=NCC1CN1/C(C)=N\CON
barrier: 49.0 ± 0.8 kcal/mol
reaction energy: -3.3 ± 0.8 kcal/mol


reactant: C=C(CC)P(C)CN
product: C=N.CC/C(C)=P\C
barrier: 44.4 ± 0.6 kcal/mol
reaction energy: 23.6 ± 0.6 kcal/mol

reactant: C=C(CC)P(C)CN
product: CCC1CNCP1C
barrier: 56.2 ± 0.6 kcal/mol
reaction energy: -11.4 ± 0.6 kcal/mol

reactant: C=C(CC)P(C)CN
product: C=C(CC)PC.C=N
barrier: 65.4 ± 0.6 kcal/mol
reaction energy: 25.7 ± 0.6 kcal/mol

reactant: C=C(CC)P(C)CN
product: C=C(CC)P(=C)(C)N
barrier: 79.5 ± 0.6 kcal/mol
reaction energy: 10.2 ± 0.6 kcal/mol


reactant: CCC1(/C(O)=C/O)NN1
product: CC[C-]([NH+]=N)/C(O)=C/O
barrier: 44.1 ± 0.6 kcal/mol
reaction energy: 4.8 ± 0.6 kcal/mol

reactant: CCC1(/C(O)=C/O)NN1
product: CCC1(C(O)C=O)NN1
barrier: 72.9 ± 0.6 kcal/mol
reaction energy: -1.9 ± 0.6 kcal/mol

reactant: CCC1(/C(O)=C/O)NN1
product: CCC1(C(=O)C=O)NN1.[H][H]
barrier: 81.5 ± 0.6 kcal/mol
reaction energy: 26.6 ± 0.6 kcal/mol


reactant: C=C(C=O)[C@H]1C[C@@]1(C)Cl
product: CC1(Cl)C=C(C=O)CC1
barrier: 53.7 ± 2.1 kcal/mol
reaction energy: -26.4 ± 0.6 kcal/mol

reactant: C=C(C=O)[C@H]1C[C@@]1(C)Cl
product: C=C(Cl)C/C=C(/C)C=O
barrier: 58.8 ± 0.7 kcal/mol
reaction energy: -5.4 ± 0.6 kcal/mol

reactant: C=C(C=O)[C@H]1C[C@@]1(C)Cl
product: C/C(Cl)=C/C=C(\C)C=O
barrier: 59.5 ± 2.1 kcal/mol
reaction energy: -15.5 ± 0.6 kcal/mol

reactant: C=C(C=O)[C@H]1C[C@@]1(C)Cl
product: C[C@@]1(Cl)C/C1=C1\C[C@H]1O
barrier: 69.9 ± 2.1 kcal/mol
reaction energy: 43.6 ± 0.6 kcal/mol

reactant: C=C(C=O)[C@H]1C[C@@]1(C)Cl
product: C=C(C=O)C1CC1=C.Cl
barrier: 72.2 ± 0.6 kcal/mol
reaction energy: 29.5 ± 0.6 kcal/mol